Calculated reaction energies (electronic energies, gas phase; relative to the pair in contact; products in contact)

Reactions of CP(C)/C=N\[C-]=S.O

| product | reaction energy (kcal/mol) | kind |
|---|---|---|
| CP(C)C/N=C(\O)[S-] | -20.4 ± 0.6 | addition |


Reactions of C=[N+]([O-])[O-].CS(=O)(=O)C1=CC(=O)C=CC1=O

| product | reaction energy (kcal/mol) | kind |
|---|---|---|
| CS(=O)(=O)C1=CC([O-])=CC(C[N+](=O)[O-])C1=O | -13.7 ± 1.1 | addition |


Reactions of O.[OH2+]CC1CCC1

| product | reaction energy (kcal/mol) | kind |
|---|---|---|
| C1CCC1.C=[OH+].O | 37.8 ± 0.3 |  |


Reactions of O=CC(=O)Cc1ccccc1.[Cl-]

| product | reaction energy (kcal/mol) | kind |
|---|---|---|
| [O-]/C(=C\c1ccccc1)C(O)Cl | 11.0 ± 0.8 | addition |
| O=C(Cc1ccccc1)O[CH-]Cl | 49.1 ± 0.9 |  |